Computed reactions and their energies (gas phase, no zero-point energy; products in contact; from a machine-learned potential, ±0.03 eV)

# NOc1ccc[pH]1

| product | reaction energy (eV) | kind |
|---|---|---|
| NOC1C=CC=P1 | 0.22 | [1,5] hydrogen shift |
| NOC1=PCC=C1 | -0.25 | [1,5] hydrogen shift |

# CC(C)(C)CC#[N+]CO

| product | reaction energy (eV) | kind |
|---|---|---|
| C=O.CC(C)(C)CC#[NH+] | 0.14 | loss of formaldehyde |
| CC(C)(C)C=C=NC[OH2+] | 1.83 | [1,5] hydrogen shift |
| C=[N+]=C1CC(C)(C)C1.O | 0.52 | loss of water |
| CC(C)(C)C/C=N\C=[OH+] | 0.01 | [1,3] hydrogen shift |